Calculated reaction energies (gas phase, no zero-point energy; products apart; from a machine-learned potential, ±0.5 kcal/mol)

Start: COC(CO)=C(O)O
- C=C(OC)C(=O)O.O: ΔE -15.9 kcal/mol
- COC(=C=O)CO.O: ΔE +21.6 kcal/mol
- C=C(OC)C(O)(O)O: ΔE -14.0 kcal/mol
- CO/C(=C/O)C(=O)O.[H][H]: ΔE +1.6 kcal/mol
- COC(CO)C(=O)O: ΔE -23.6 kcal/mol
- COC1(C(O)O)CO1: ΔE +7.5 kcal/mol

Start: NC1=NCC=C1NO
- NC1=C(NO)CC=N1: ΔE +8.2 kcal/mol
- NC1=NCC/C1=[NH+]\[O-]: ΔE +0.1 kcal/mol
- Nc1[nH]ccc1NO: ΔE -0.6 kcal/mol
- N=C1NCC=C1NO: ΔE +1.0 kcal/mol
- NC1=NCC/C1=N/O: ΔE -10.0 kcal/mol
- N=C=NC/C=C/NO: ΔE +24.6 kcal/mol